Isomers, calculated energies in kcal/mol (electronic energies, gas phase; best shapes found; from a machine-learned potential, ±0.6 kcal/mol)

CCC/C(=C\S)[SiH](C)C < CCC/C(=C/S)[SiH](C)C < C[C@@H]1C[C@]1(CS)[SiH](C)C ≈ C=CCC(CS)[SiH](C)C
0, 2, 8, 8

CC1(Br)CCCCC1=N < C[C@@]1(N)C=CC[C@@]1(C)Br < C[C@@]1(Br)CC[C@@H]2C[C@@]21N < C[C@@H]1[C@H](Br)C[C@@H]2C[C@@]21N < C[C@@H](Br)CC[C@@H]1CC1=N
0, 6, 10, 16, 38

C=C1C=COC(O)(CC)C1 < C=C(CC=O)CC(=O)CC < C[C@@H]1C(=O)C[C@]1(C)CC=O < CCC1C=C(CC=O)CO1 < CCC(=O)C=C1CC(O)C1
0, 4, 7, 11, 16

C[C@H](O)[C@@H]1CCSC[C@@H]1S < C[C@H](O)[C@@H]1CCS[C@@]1(C)S ≈ C[C@H](O)[C@@H]1CCS[C@]1(C)S < CC(=S)[C@@H](CCS)[C@H](C)O < C=C(S)[C@@H](CCS)[C@H](C)O < C[C@@H]1O[C@](C)(S)[C@H]1CCS
0, 1, 1, 13, 18, 21

CCOC1(C)C=C[SiH2]CC1 < C=C1[SiH2]CCC1(C)OCC < CCOC1(C)CCC=C1[SiH3] < C#CC(C)(CC[SiH3])OCC
0, 4, 6, 38

CN1C[C@@](P)(CO)[Si@@H]1C ≈ C[SiH2]C1(CO)CNCP1 < C=NCC(P)(CO)[SiH2]C
0, 0, 17